Calculated reaction path (electronic energies, gas phase; from a machine-learned potential, ±0.7 kcal/mol)

C[C@@H](F)[C@]1(O)NCCCO1 → CC(F)C(=O)NCCCO

22
reactant, positions in Å
C 1.706 0.064 -2.329
C 1.539 0.642 -0.949
F 1.112 1.965 -1.069
C 0.516 -0.101 -0.088
O 0.825 -1.474 -0.038
N -0.785 0.016 -0.668
C -1.853 -0.421 0.230
C -1.737 0.243 1.595
C -0.340 -0.004 2.131
O 0.649 0.452 1.208
H 2.099 -0.947 -2.266
H 2.399 0.682 -2.895
H 0.747 0.031 -2.839
H 2.481 0.664 -0.398
H 1.551 -1.562 0.587
H -0.917 0.989 -0.914
H -1.786 -1.504 0.333
H -2.804 -0.194 -0.248
H -2.476 -0.159 2.292
H -1.905 1.318 1.504
H -0.151 0.545 3.049
H -0.201 -1.071 2.327

22
transition state, 35.4 kcal/mol above the reactant
C 1.746 0.215 -2.527
C 1.396 0.682 -1.134
F 0.839 1.957 -1.209
C 0.408 -0.247 -0.475
O 0.817 -1.485 -0.271
N -0.887 0.045 -0.631
C -1.822 -0.488 0.363
C -1.568 0.196 1.699
C -0.208 -0.165 2.296
O 0.872 0.014 1.402
H 2.167 -0.787 -2.477
H 2.474 0.891 -2.965
H 0.856 0.193 -3.153
H 2.267 0.739 -0.486
H 1.105 -1.145 0.756
H -1.028 1.023 -0.843
H -1.664 -1.562 0.429
H -2.832 -0.310 0.002
H -2.340 -0.094 2.414
H -1.645 1.277 1.560
H -0.040 0.439 3.192
H -0.249 -1.213 2.618

22
product, -10.9 kcal/mol relative to the reactant
C 1.538 -0.084 -3.027
C 1.297 0.716 -1.772
F 0.604 1.885 -2.096
C 0.514 -0.085 -0.747
O 0.993 -1.126 -0.307
N -0.673 0.415 -0.390
C -1.567 -0.246 0.546
C -1.432 0.222 1.996
C -0.324 -0.459 2.785
O 0.977 -0.153 2.335
H 2.057 -1.003 -2.770
H 2.141 0.492 -3.724
H 0.588 -0.334 -3.498
H 2.233 1.020 -1.304
H 1.136 -0.656 1.526
H -0.932 1.303 -0.785
H -1.373 -1.316 0.476
H -2.581 -0.067 0.194
H -2.377 0.014 2.503
H -1.284 1.304 2.018
H -0.375 -0.130 3.823
H -0.490 -1.542 2.775

Changing bonds at start, saddle and product (Å; atoms numbered as listed): C4–O10 1.42, 1.95, 3.12; O5–H15 0.96, 1.12, 1.90; O10–H15 2.29, 1.35, 0.97


COC1=C(S)CC=C1C → COC1=C(C)C=CC1S ([1,5] hydrogen shift)

19
reactant, positions in Å
C -1.590 1.800 -0.231
O -0.353 1.395 -0.813
C 0.244 0.387 -0.112
C 1.140 0.539 0.883
S 1.758 2.026 1.552
C 1.574 -0.820 1.348
C 0.782 -1.748 0.468
C 0.017 -1.041 -0.383
C -0.906 -1.534 -1.445
H -1.988 2.590 -0.860
H -1.431 2.174 0.782
H -2.295 0.969 -0.199
H 1.238 2.806 0.595
H 2.650 -0.959 1.223
H 1.349 -0.972 2.407
H 0.843 -2.824 0.528
H -0.888 -2.620 -1.498
H -0.623 -1.130 -2.416
H -1.932 -1.217 -1.254

19
transition state, 34.6 kcal/mol above the reactant
C -1.487 1.874 -0.440
O -0.263 1.312 -0.906
C 0.183 0.298 -0.104
C 1.120 0.474 0.938
S 1.567 1.951 1.770
C 1.389 -0.890 1.469
C 0.610 -1.776 0.714
C -0.115 -1.056 -0.249
C -0.999 -1.623 -1.313
H -1.745 2.673 -1.128
H -1.368 2.276 0.567
H -2.279 1.122 -0.438
H 1.904 2.649 0.678
H 2.161 -0.232 0.626
H 1.976 -1.077 2.352
H 0.629 -2.849 0.810
H -0.797 -2.681 -1.467
H -0.851 -1.100 -2.256
H -2.051 -1.522 -1.045

19
product, 4.4 kcal/mol relative to the reactant
C -1.136 1.797 -0.945
O 0.159 1.216 -1.088
C 0.412 0.193 -0.226
C 1.525 0.321 0.771
S 1.254 1.695 1.934
C 1.456 -0.983 1.509
C 0.466 -1.725 0.984
C -0.197 -1.005 -0.115
C -1.312 -1.560 -0.936
H -1.208 2.572 -1.701
H -1.247 2.230 0.048
H -1.922 1.060 -1.105
H 1.327 2.665 1.012
H 2.492 0.461 0.283
H 2.131 -1.256 2.304
H 0.187 -2.720 1.298
H -1.105 -2.597 -1.203
H -1.439 -0.996 -1.858
H -2.257 -1.547 -0.392

Changing bonds at start, saddle and product (Å; atoms numbered as listed): C6–H14 1.09, 1.32, 2.16; C4–H14 2.15, 1.30, 1.09